Calculated barriers (gas phase, electronic energies; relative to separate molecules; ±1 kcal/mol)

C1=[CH:2]C[CH:3]=C1.C[Si](C)(C)C1S[CH2:1]1 → C[Si](C)(C)[C@H]1S[C@@H:1]1[C@H:2]1C=C[CH2:3]C1 (addition): broken C1–H4; formed C1–C2, H4–C3; activation energy 53.6 kcal/mol

C1=[CH:2]C[CH:3]=C1.C[Si](C)(C1CS1)[CH3:1] → C[Si](C)([C@H]1CS1)[CH2:1][C@H:2]1C=C[CH2:3]C1 (addition): broken C1–H4; formed C1–C2, H4–C3; activation energy 57.5 kcal/mol

C1=C[CH:3]=[CH:2]C1.C[Si](C)(C1CS1)[CH3:1] → C[Si](C)(C1CS1)[CH2:1][CH:2]1CC=C[CH2:3]1 (addition): broken C1–H4; formed C1–C2, H4–C3; activation energy 88.2 kcal/mol

* * *

C1=[CH:3]C[CH:4]=C1.c1c[cH:2][cH:1]cc1OC1CS1 → C1=C[C@@H:2]2[C@H:1](C=C1O[C@H]1CS1)[C@H:4]1C=C[C@@H:3]2C1 ([4+2] cycloaddition): formed C1–C4, C2–C3; activation energy 37.6 kcal/mol

C1=[CH:3]C[CH:4]=C1.c1cc[cH:2][c:1](OC2CS2)c1 → C1=C[C@@:1]2(O[C@H]3CS3)[C@@H:2](C=C1)[C@H:4]1C=C[C@@H:3]2C1 ([4+2] cycloaddition): formed C1–C3, C2–C4; activation energy 38.8 kcal/mol

C1=[CH:2]C[CH:3]=C1.c1cc[cH:1]c(OC2CS2)c1 → C1=C[CH2:3]C[C@@H:2]1[c:1]1ccccc1O[C@H]1CS1 (addition): broken C1–H4; formed C1–C2, H4–C3; activation energy 49.9 kcal/mol